Isomers, calculated energies in kcal/mol (electronic energies, gas phase; best shapes found; ±0.7 kcal/mol)

| isomer | energy |
|---|---|
| C/C=C(/NC(C)=O)OCP | 0.0 |
| C/C=C(/N=C(/C)O)OCP | 7.2 |
| C=C(O)/N=C(/CC)OCP | 15.2 |
| C=C(O)N/C(=C/C)OCP | 21.9 |
| C=C(O)[N-]/C(=C/C)[OH+]CP | 79.2 |

| isomer | energy |
|---|---|
| CCC/C([O-])=N/[NH2+]C | 0.0 |
| CCC/C(=N/N)OC | 6.2 |
| CC/C=C(\NN)OC | 19.1 |

| isomer | energy |
|---|---|
| O=CCC(/C=C\Cl)B(O)O | 0.0 |
| O=CCC(/C=C/Cl)B(O)O | 0.9 |
| C=C1O[C@H](Cl)[C@H]1CB(O)O | 11.9 |
| C=COC(Cl)/C=C/B(O)O | 20.2 |

| isomer | energy |
|---|---|
| CNC(=O)C=O | 0.0 |
| COC(=N)C=O | 17.8 |
| COC1=NC1O | 51.3 |